Computed reactions and their energies (gas phase, electronic energies; reactants and products apart; closed-shell steps only)

# COc1ccc(C(=O)CNC(C)=O)cc1
* C.COc1ccc(C(=O)CN=C=O)cc1, reaction energy 73 ± 4 kJ/mol  (loss of methane)
* C=NC(C)=O.COc1ccc(C=O)cc1, reaction energy 164 ± 4 kJ/mol
# O=CCF.P
* FCC1O[PH3]1, reaction energy 86 ± 1 kJ/mol  ([2+1] cycloaddition)
* OC(P)CF, reaction energy -68 ± 2 kJ/mol  (addition)
* FCCOP, reaction energy -90 ± 1 kJ/mol  (addition)
* F.O=CCP, reaction energy -74 ± 1 kJ/mol